Computed reactions, easiest found (gas phase, no zero-point energy; products apart, ions in contact; closed-shell steps only)

# CN(CS)C(C)(P)Br
- Br.CC(=P)N(C)CS: barrier 14 ± 1 kcal/mol   ΔE = 11 ± 1 kcal/mol  (loss of hydrogen bromide)
- C[NH+](C[S-])C(C)(P)Br: barrier 33 ± 1 kcal/mol   ΔE = 27 ± 1 kcal/mol  ([1,3] hydrogen shift)
- CC(=P)[NH+](C)CS.[Br-]: barrier 48 ± 1 kcal/mol   ΔE = 30 ± 1 kcal/mol  (loss of bromide)
- C/C(Br)=[N+](\C)C[S-].P: barrier 55 ± 1 kcal/mol   ΔE = 45 ± 1 kcal/mol

* * *

# CC1(N)NSCCO1
- C/C(N)=N/SCCO: barrier 41 ± 1 kcal/mol   ΔE = -3 ± 1 kcal/mol
- CC(=N)NSCCO: barrier 42 ± 1 kcal/mol   ΔE = 0 ± 1 kcal/mol
- CC1=NSCCO1.N: barrier 56 ± 1 kcal/mol   ΔE = 6 ± 1 kcal/mol  (loss of ammonia)
- CC(=N)OCCSN: barrier 60 ± 1 kcal/mol   ΔE = 4 ± 1 kcal/mol
- C=C(N)OCCSN: barrier 83 ± 1 kcal/mol   ΔE = 16 ± 1 kcal/mol
- C=CSNC(C)(N)O: barrier 86 ± 1 kcal/mol   ΔE = 9 ± 1 kcal/mol

* * *

# O=C=C1CN2COC1C2
- O=CC1=CCN(C=O)C1: barrier 64 ± 1 kcal/mol   ΔE = -30 ± 1 kcal/mol
- O=C=C1C=CN(CO)C1: barrier 67 ± 1 kcal/mol   ΔE = -2 ± 1 kcal/mol
- O=CN1C[C@@H]2C(=O)[C@@H]2C1: barrier 84 ± 2 kcal/mol   ΔE = -6 ± 1 kcal/mol

* * *

# C/C=C(\C#N)CC
- C=CC(=C=N)CC: barrier 65 ± 1 kcal/mol   ΔE = 28 ± 1 kcal/mol  ([1,5] hydrogen shift)
- CCC1(C#N)CC1: barrier 81 ± 2 kcal/mol   ΔE = 9 ± 1 kcal/mol
- C=C.CC=C=C=N: barrier 81 ± 1 kcal/mol   ΔE = 69 ± 1 kcal/mol  (loss of ethylene)
- C/C=C1\[C]NCC1: barrier 92 ± 1 kcal/mol   ΔE = 39 ± 1 kcal/mol